Easiest reactions found, calculated (gas phase, electronic energies; reactants and products apart; machine-learned potential)

C=C1OC2=CCC12F

| product | barrier (kcal/mol) | reaction energy (kcal/mol) |
|---|---|---|
| C=CC1=C(F)C(=C)O1 | 25.8 ± 0.6 | -36.0 ± 0.6 |
| C=C=C(F)CC=C=O | 28.2 ± 0.6 | -45.8 ± 0.6 |
| C[C@@]12O[C@@]13C=C[C@]23F | 58.9 ± 0.6 | 31.4 ± 0.6 |


CS/C(=C\O)OC(C)C

| product | barrier (kcal/mol) | reaction energy (kcal/mol) |
|---|---|---|
| C=CC.CSC(=O)CO | 45.4 ± 0.6 | 2.3 ± 0.6 |
| CSC(=O)C(O)C(C)C | 56.0 ± 2.1 | -26.3 ± 0.6 |
| C.CC(C)OC(=S)C=O | 61.0 ± 2.1 | -0.1 ± 0.6 |


CCN1C=C1C.N=C1NOCS1

| product | barrier (kcal/mol) | reaction energy (kcal/mol) |
|---|---|---|
| CCN1C=C1C.NC1=NOCS1 | 28.7 ± 0.9 | -8.1 ± 0.8 |


BC1(C)CC(C)(C)C1=N

| product | barrier (kcal/mol) | reaction energy (kcal/mol) |
|---|---|---|
| CC1BCC(C)(C)C1=N | 19.8 ± 0.6 | -27.0 ± 0.6 |
| BC(C)(C#N)CC(C)C | 86.0 ± 0.7 | -17.2 ± 0.6 |


C1=CCSCC1.CN=C1CPC1

| product | barrier (kcal/mol) | reaction energy (kcal/mol) |
|---|---|---|
| C=NC1(C2CCCSC2)CPC1 | 42.2 ± 0.8 | -18.6 ± 0.8 |


CN(OC1CO1)SCO

| product | barrier (kcal/mol) | reaction energy (kcal/mol) |
|---|---|---|
| C=O.CN=S.OC1CO1 | 28.4 ± 0.6 | 16.2 ± 2.1 |
| C=O.CN(S)OC1CO1 | 62.0 ± 0.6 | 22.6 ± 0.6 |